Calculated reactions, lowest barriers found (gas phase, no zero-point energy; reactants and products apart; closed-shell steps only; from a machine-learned potential)

Reactant: C=C(C)C(CO)SC
Product: C=S.CC(C)=CCO
Reaction energy: 117 ± 2 kJ/mol
Barrier: 181 ± 2 kJ/mol

Reactant: C=C(C)C(CO)SC
Product: C=O.CSC=C(C)C
Reaction energy: 78 ± 2 kJ/mol
Barrier: 194 ± 2 kJ/mol

Reactant: C=C(C)C(CO)SC
Product: C=C(C)/C=C/O.CS
Reaction energy: 73 ± 2 kJ/mol
Barrier: 267 ± 9 kJ/mol

Reactant: C=C(C)C(CO)SC
Product: CSC1COC1(C)C
Reaction energy: 27 ± 2 kJ/mol
Barrier: 288 ± 2 kJ/mol

Reactant: C=C(C)C(CO)SC
Product: CS[C@H]1COC[C@H]1C
Reaction energy: -19 ± 2 kJ/mol
Barrier: 329 ± 2 kJ/mol

Reactant: C=C(C)C(CO)SC
Product: C=C(C)CSC.C=O
Reaction energy: 84 ± 2 kJ/mol
Barrier: 388 ± 2 kJ/mol

Reactant: C[C@H]([C@H](C)O)[C@H](C)CF
Product: C=C(C)[C@H](C)[C@H](C)O.F
Reaction energy: 38 ± 3 kJ/mol
Barrier: 255 ± 3 kJ/mol

Reactant: C[C@H]([C@H](C)O)[C@H](C)CF
Product: C=C[C@@H](C)[C@H](C)CF.O
Reaction energy: 59 ± 3 kJ/mol
Barrier: 295 ± 3 kJ/mol

Reactant: C[C@H]([C@H](C)O)[C@H](C)CF
Product: C/C=C(/C)C(C)CF.O
Reaction energy: 56 ± 3 kJ/mol
Barrier: 303 ± 3 kJ/mol

Reactant: C[C@H]([C@H](C)O)[C@H](C)CF
Product: CC=O.CCC(C)CF
Reaction energy: 54 ± 3 kJ/mol
Barrier: 373 ± 3 kJ/mol

Reactant: C[C@H]([C@H](C)O)[C@H](C)CF
Product: C.C[C@H](C=O)[C@H](C)CF
Reaction energy: 43 ± 3 kJ/mol
Barrier: 380 ± 3 kJ/mol

Reactant: [S+]#CB[SiH](Cl)N=C=N/C=C/[S-]
Product: S=C=[BH-]/[Si](Cl)=N\C#[N+]CC=S
Reaction energy: -38 ± 9 kJ/mol
Barrier: 221 ± 10 kJ/mol

Reactant: F[C@H]1OC[C@@H]2N=C12
Product: [C-]#[N+][C@H]1CO[C@@H]1F
Reaction energy: -94 ± 2 kJ/mol
Barrier: 188 ± 2 kJ/mol

Reactant: F[C@H]1OC[C@@H]2N=C12
Product: C=O.F/C=C1C=N\1
Reaction energy: 119 ± 2 kJ/mol
Barrier: 242 ± 2 kJ/mol

Reactant: C=C[C@H]1N(N)S[C@]1(C)F
Product: C=C[C@@H](N=[NH2+])[C@@](C)(F)[S-]
Reaction energy: 63 ± 3 kJ/mol
Barrier: 116 ± 9 kJ/mol

Reactant: C=C[C@H]1N(N)S[C@]1(C)F
Product: C=C/C=N\N.CC(F)=S
Reaction energy: -1 ± 3 kJ/mol
Barrier: 168 ± 9 kJ/mol

Reactant: C=C[C@H]1N(N)S[C@]1(C)F
Product: C/C=C/C(C)(F)SN=N
Reaction energy: -36 ± 3 kJ/mol
Barrier: 230 ± 3 kJ/mol

Reactant: CC(C)/C=C/P.S=C/C(Br)=C\Cl
Product: CC(C)[C@H]1SC=C(Br)[C@@H](Cl)[C@@H]1P
Reaction energy: -206 ± 4 kJ/mol
Barrier: 60 ± 4 kJ/mol

Reactant: CC(C)/C=C/P.S=C/C(Br)=C\Cl
Product: CC(C)=CC(P)SC/C(Br)=C\Cl
Reaction energy: -115 ± 4 kJ/mol
Barrier: 66 ± 4 kJ/mol

Reactant: CC(C)/C=C/P.S=C/C(Br)=C\Cl
Product: CC(C)=C[C@H](P)[C@H](S)/C(Br)=C\Cl
Reaction energy: -119 ± 4 kJ/mol
Barrier: 75 ± 4 kJ/mol

Reactant: CC(C)/C=C/P.S=C/C(Br)=C\Cl
Product: CC(C)[C@H](C=P)[C@@](Br)(C=S)CCl
Reaction energy: -109 ± 4 kJ/mol
Barrier: 76 ± 9 kJ/mol

Reactant: CC(C)/C=C/P.S=C/C(Br)=C\Cl
Product: CC(C)=C[C@H](P)[C@@H](Cl)[C@@H](Br)C=S
Reaction energy: -124 ± 4 kJ/mol
Barrier: 111 ± 4 kJ/mol

Reactant: CC(C)/C=C/P.S=C/C(Br)=C\Cl
Product: CC(C)/C=C(/P)S/C=C(/Br)CCl
Reaction energy: -120 ± 4 kJ/mol
Barrier: 134 ± 4 kJ/mol

Reactant: C[C@H]1COSS[C@H]1O
Product: CC(C=O)C(O)[SH]=S
Reaction energy: 47 ± 2 kJ/mol
Barrier: 208 ± 2 kJ/mol

Reactant: C[C@H]1COSS[C@H]1O
Product: CC(C=O)COSS
Reaction energy: 35 ± 2 kJ/mol
Barrier: 209 ± 2 kJ/mol

Reactant: C[C@H]1COSS[C@H]1O
Product: CC1COS(=S)C1O
Reaction energy: 24 ± 2 kJ/mol
Barrier: 222 ± 9 kJ/mol

Reactant: C[C@H]1COSS[C@H]1O
Product: C[C@@H](C[O+]=S)[C@H](O)[S-]
Reaction energy: 250 ± 9 kJ/mol
Barrier: 252 ± 9 kJ/mol

Reactant: C[C@H]1COSS[C@H]1O
Product: CCCOSSC=O
Reaction energy: 13 ± 2 kJ/mol
Barrier: 372 ± 2 kJ/mol

Reactant: C=C(C)/N=C(\N)Br
Product: CC(C)=NC(=N)Br
Reaction energy: -12 ± 2 kJ/mol
Barrier: 125 ± 2 kJ/mol

Reactant: C=C(C)/N=C(\N)Br
Product: CC1=NC(N)(Br)C1
Reaction energy: 38 ± 2 kJ/mol
Barrier: 208 ± 2 kJ/mol

Reactant: C=C(C)/N=C(\N)Br
Product: C.C=C=NC(=N)Br
Reaction energy: 136 ± 2 kJ/mol
Barrier: 320 ± 2 kJ/mol

Reactant: CCC(C)(CCO)NC
Product: C.CC/C(CCO)=N/C
Reaction energy: 64 ± 3 kJ/mol
Barrier: 369 ± 9 kJ/mol

Reactant: CCC(C)(CCO)NC
Product: C=O.CCC(C)(C)NC
Reaction energy: 85 ± 3 kJ/mol
Barrier: 407 ± 3 kJ/mol

Reactant: CCC(C)(CCO)NC
Product: CC/C(C)=N\C.CCO
Reaction energy: 70 ± 3 kJ/mol
Barrier: 427 ± 3 kJ/mol

Reactant: CCC(C)(CCO)NC
Product: C=C(CCO)NC.CC
Reaction energy: 72 ± 3 kJ/mol
Barrier: 437 ± 9 kJ/mol

Reactant: CCC(C)(CCO)NC
Product: CC.CN/C(C)=C\CO
Reaction energy: 86 ± 3 kJ/mol
Barrier: 438 ± 3 kJ/mol

Reactant: CCC(C)(CC)CC(C)O
Product: C/C=C/C(C)(CC)CC.O
Reaction energy: 47 ± 2 kJ/mol
Barrier: 291 ± 2 kJ/mol

Reactant: CCC(C)(CC)CC(C)O
Product: C=CCC(C)(CC)CC.O
Reaction energy: 56 ± 2 kJ/mol
Barrier: 294 ± 2 kJ/mol

Reactant: CCC(C)(CC)CC(C)O
Product: CC=O.CCC(C)(C)CC
Reaction energy: 47 ± 2 kJ/mol
Barrier: 370 ± 2 kJ/mol

Reactant: CCC(C)(CC)CC(C)O
Product: C=C(CC)CC.CC(C)O
Reaction energy: 84 ± 2 kJ/mol
Barrier: 462 ± 2 kJ/mol

Reactant: CCC(C)(CC)CC(C)O
Product: C.CCC(C)(/C=C/O)CC
Reaction energy: 74 ± 2 kJ/mol
Barrier: 487 ± 2 kJ/mol

Reactant: CCC(C)(CC)CC(C)O
Product: C.CCC(C)(/C=C\O)CC
Reaction energy: 83 ± 2 kJ/mol
Barrier: 503 ± 2 kJ/mol

Reactant: CC1=C(O)COC=C=N1
Product: C=C(O)C1(C)N=C1C=O
Reaction energy: -48 ± 3 kJ/mol
Barrier: 122 ± 3 kJ/mol

Reactant: CC1=C(O)COC=C=N1
Product: CC1=NC#COCC1O
Reaction energy: 119 ± 3 kJ/mol
Barrier: 245 ± 3 kJ/mol

Reactant: CC1=C(O)COC=C=N1
Product: CC12N=C1COCC2=O
Reaction energy: -53 ± 3 kJ/mol
Barrier: 248 ± 3 kJ/mol

Reactant: CC1=C(O)COC=C=N1
Product: CC1=NC2=CO[C@H]2[C@H]1O
Reaction energy: -13 ± 3 kJ/mol
Barrier: 306 ± 3 kJ/mol

Reactant: C=C(N)C(O)=C=CSN
Product: NS/C=C1/CC(N)=C1O
Reaction energy: -16 ± 3 kJ/mol
Barrier: 139 ± 3 kJ/mol

Reactant: C=C(N)C(O)=C=CSN
Product: CC(=[NH2+])C([O-])=C=CSN
Reaction energy: 54 ± 3 kJ/mol
Barrier: 157 ± 3 kJ/mol

Reactant: C=C(N)C(O)=C=CSN
Product: C#CC(O)C(=C)N.N=S
Reaction energy: 211 ± 9 kJ/mol
Barrier: 238 ± 3 kJ/mol